Isomers by computed energy, kcal/mol (gas phase, no zero-point energy; best shapes found; ±0.6 kcal/mol)

| isomer | energy |
|---|---|
| N#CC(Br)NN=N | 0.0 |
| N=NC1=NNC1Br | 34.4 |
| BrC1NN2NN=C12 | 77.6 |

---

| isomer | energy |
|---|---|
| CC(C)[Si]1(C)CCCC1 | 0.0 |
| CC(C)[Si@H]1CC[C@@H](C)C1 | 8.9 |
| CC(C)[Si@]1(C)CC[C@@H]1C | 17.1 |
| C=CCC[SiH](C)C(C)C | 24.2 |

---

| isomer | energy |
|---|---|
| NN/C=C\CC(N)=O | 0.0 |
| NC1(O)CC=CNN1 | 5.2 |
| N=C(O)C/C=C\NN | 13.4 |
| [NH3+]C1(O)CC=C[N-]N1 | 47.9 |

---

| isomer | energy |
|---|---|
| O=[N+]([O-])CC(O)(O)Cl | 0.0 |
| O=NOCC(O)(O)Cl | 3.3 |
| [O-]/[N+](O)=C\C(O)(O)Cl | 15.2 |
| O=C(O)CN(O)OCl | 33.4 |

---

| isomer | energy |
|---|---|
| O=C1CSC(F)O1 | 0.0 |
| O=CCSC(=O)F | 5.8 |
| O=C(F)S/C=C/O | 12.3 |
| OC1(F)OC=CS1 | 16.7 |
| O=CCOC(F)=S | 25.1 |
| O=C(F)SC1CO1 | 29.2 |
| FC(=S)OC1CO1 | 43.9 |

---

| isomer | energy |
|---|---|
| CC1=[N+](C(C)O)C(F)=C([O-])C1 | 0.0 |
| C[C@H]1CO[C@@H](C)N1C(F)=C=O | 5.4 |
| C=C(C)N(C(F)=C=O)C(C)O | 9.6 |